Isomers, calculated energies in kJ/mol (electronic energies, gas phase; best shapes found; ±3 kJ/mol)

| isomer | energy |
|---|---|
| CC(=O)/C=C\[C@@H]1C[C@@H]1CF | 0 |
| O=C/C=C\C[C@@H]1C[C@@H]1CF | 29 |
| OC/C=C\C=C1\CC1CF | 108 |
| FC[C@H]1C[C@H]1/C=C\[C@@H]1CO1 | 128 |

---

| isomer | energy |
|---|---|
| C=C(C/C=C/C(N)=O)C1CCC1 | 0 |
| NC(=O)/C=C/[C@H]1C[C@@H]1C1CCC1 | 26 |
| N=C(O)/C=C/[C@H]1C[C@@H]1C1CCC1 | 71 |

---

| isomer | energy |
|---|---|
| CC(=O)O/C=C\[C@H]1C[C@H]1C(N)=O | 0 |
| CC(=O)OC=C=CCCC(N)=O | 35 |
| CC(=O)O/C=C\[C@H]1C[C@H]1C(=N)O | 61 |
| CC(=O)O/C=C\CCC1OC1=N | 144 |

---

| isomer | energy |
|---|---|
| CC1=COCC(C(C)C)C=N1 | 0 |
| CC1=C/OCCC(C)C/C=N\1 | 18 |
| CC1=N[C@H]2C[C@@H](C)[C@H]2COC1 | 31 |